Calculated reactions (electronic energies, gas phase; relative to separate molecules; closed-shell steps only)

reaction, barrier (kcal/mol)
C=[N+]=[N-].CSC1CS1 -> N#N.[CH2-][S+](C)C1CS1 | 26.6 ± 0.6
C=[N+]=[N-].CSC1CS1 -> C=CSC.C=NN=S | 39.2 ± 0.6
C=[N+]=[N-].CSC1CS1 -> C=[N+]=NC(C[S-])SC | 44.6 ± 2.1
C=[N+]=[N-].CSC1CS1 -> C=[N+]=NCC([S-])SC | 45.1 ± 2.1
C=[N+]=[N-].CSC1CS1 -> C=NN=C.CSC=S | 57.4 ± 0.6
C1CC(C2CS2)C1.S -> SCC(S)C1CCC1 | 53.4 ± 0.6
C1CC(C2CS2)C1.S -> CC(SS)C1CCC1 | 63.2 ± 2.1
C=C(NC)N(CC)C(C)Cl -> C=C([N-]C)[NH+](CC)C(C)Cl | 48.4 ± 0.7
C=C(NC)N(CC)C(C)Cl -> C=C.CN/C(C)=N\C(C)Cl | 50.7 ± 0.7
C=C(NC)N(CC)C(C)Cl -> C=C.CN/C(C)=N/C(C)Cl | 55.2 ± 0.7
C=C(NC)N(CC)C(C)Cl -> CCN(/C(C)=N\C)C(C)Cl | 55.2 ± 0.7
C=C(NC)N(CC)C(C)Cl -> C=CCl.CC/N=C(\C)NC | 60.6 ± 0.7
C=C(NC)N(CC)C(C)Cl -> C=C(/N=C/C)NC.CCCl | 66.6 ± 0.7
C=C(NC)N(CC)C(C)Cl -> C=C[NH+](CC)C(=C)NC.[Cl-] | 78.3 ± 0.7
CC1=C=COCC1C -> C#C/C(C)=C\C.C=O | 37.1 ± 0.5
CC1=C=COCC1C -> C=CC.CC#CC=O | 38.0 ± 0.3
CC1=C=COCC1C -> C#C[C@@H](C)[C@@H](C)C=O | 50.3 ± 0.3
CC1=C=COCC1C -> C#CC(=C)C(C)CO | 60.1 ± 0.3
CC1=C=COCC1C -> CC1=C[C@@H]2C[C@H]1CO2 | 90.0 ± 0.3
C#N.FC1CS1 -> FC1CSC=N1 | 50.9 ± 2.0
BrC1CS1.S -> SCC(S)Br | 51.6 ± 0.4
CCC(C#CC=O)(NN)OC -> C=O.CCC(=C=CC=O)NN | 41.2 ± 0.8
CCC(C#CC=O)(NN)OC -> C=C.COC(=C=CC=O)NN | 59.4 ± 0.8
CCC(C#CC=O)(NN)OC -> CCC1(OC)NN/C1=C/C=O | 71.1 ± 0.8
CCC(C#CC=O)(NN)OC -> CCC(N)(NC#CC=O)OC | 93.8 ± 0.8
C1O[C@@H]1[C@@H]1CS1.C=CC(=C)OC -> CO/C(C)=C/C[C@@]1([C@@H]2CS2)CO1 | 56.0 ± 0.8
C1O[C@@H]1[C@@H]1CS1.C=CC(=C)OC -> COC1=CCC[C@@H]([C@@H]2CO2)SC1 | 60.8 ± 0.8
C1O[C@@H]1[C@@H]1CS1.C=CC(=C)OC -> C=C[C@](C)(OC)[C@@]1([C@@H]2CO2)CS1 | 91.5 ± 0.8
O=CC1(C2=CN2)CO1 -> O=C/C(CO)=C1C=N\1 | 29.1 ± 2.1
NC1(C#CCO)NO1 -> N/C(C#CCO)=[NH+]/[O-] | 30.9 ± 0.6
NC1(C#CCO)NO1 -> N/C(C#CCO)=N/O | 54.0 ± 0.6
NC1(C#CCO)NO1 -> NC(=C=C=CO)NO | 57.8 ± 0.6
NC1(C#CCO)NO1 -> N=C(C#CCO)NO | 64.4 ± 0.6
O=C(S)C1(O)CO1 -> OC(=S)C1(O)CO1 | 33.8 ± 0.5
O=C(S)C1(O)CO1 -> O=C(S)C(=O)CO | 42.7 ± 0.5
O=C(S)C1(O)CO1 -> O[C@@]1(S)O[C@@]12CO2 | 47.4 ± 0.5
O=C(S)C1(O)CO1 -> O=C1CO1.S.[C-]#[O+] | 52.3 ± 0.5
C=[O+][O-].c1csc(C2CS2)c1 -> C1=C[C@@H]2COO[C@]2([C@@H]2CS2)S1 | 3.1 ± 0.8
C=[O+][O-].c1csc(C2CS2)c1 -> C1=C([C@@H]2CS2)S[C@@H]2OOC[C@H]12 | 3.4 ± 0.8
C=[O+][O-].c1csc(C2CS2)c1 -> OOC[S+]1[CH-]C1c1cccs1 | 3.8 ± 0.8
C=[O+][O-].c1csc(C2CS2)c1 -> C1=C[C@@H]2COO[C@]2([C@H]2CS2)S1 | 4.2 ± 0.8
C=[O+][O-].c1csc(C2CS2)c1 -> C1=C[C@@H]2OOC[C@]2([C@H]2CS2)S1 | 5.4 ± 0.8
C=[O+][O-].c1csc(C2CS2)c1 -> [O-]OCSC/C=C1\C=CC=[S+]1 | 7.0 ± 2.1
C=[O+][O-].c1csc(C2CS2)c1 -> c1csc(C2COOCS2)c1 | 17.8 ± 0.8